Loss of hydrogen, calculated reaction energy (gas phase, no zero-point energy; products apart; closed-shell steps only; ±0.5 kcal/mol)

(reaction energy; kcal/mol)
- C[BH-](C)[SH+]CO → CB(C)SCO.[H][H]: -8.1
- C[BH2-]O/C(C)=[NH+]\CCO → C=C(NCCO)OBC.[H][H]: +17.5
- BOC(OC)C(=O)O → O=C(O)C1OBCO1.[H][H]: +7.6
- CC([SiH3])CC=N → CC1CC=N[SiH2]1.[H][H]: +2.6
- CON[SiH](O)CO → CON[Si]1(O)CO1.[H][H]: +18.4
- O=CC1NCN1 → [H][H].[O-]/C=C1/NC=[NH+]1: +45.2
- NC#C[SiH2]NN[SiH2]Br → NC#C[SiH2]N1N[SiH]1Br.[H][H]: +35.3
- CN1CN(C)[C@H](N)[C@H]1N → CN1CN(C)C(N)C1=N.[H][H]: +19.5
- CNC(O)CSCN → CNC(=O)CSCN.[H][H]: +8.1
- C[SiH2]C1=CNCC1 → C/[SiH]=C1\C=NCC1.[H][H]: +48.2
- BCOCOCS → BCOCOC=S.[H][H]: +24.9
- CNC1CNC1 → CN=C1CNC1.[H][H]: +27.7